[1,3] shift of a group, calculated reaction energy and barrier (gas phase, no zero-point energy)

(reaction energy, barrier; kcal/mol)
C/C=C/ON(C)SC>>CSN(C)C(C)C=O  -39.9 ± 0.6  18.7 ± 2.1
C=CCC1(SN)C(=C)OC1=C>>C=CCC1=C(CSN)OC1=C  +9.2 ± 0.8  41.4 ± 0.8
C=NC(=O)N(C)CCSC>>CSCCN(C)CN=C=O  +3.1 ± 0.7  47.4 ± 0.7
CC1(C)SSC=C1F>>CC1(C)SC1(F)C=S  +15.1 ± 0.6  50.9 ± 2.1